Computed reactions, easiest found (gas phase, no zero-point energy; reactants and products apart; from a machine-learned potential, ±0.7 kcal/mol)

reaction, barrier, reaction energy (kcal/mol)
CSC(=O)CNC(C)=O.F>>CSC(=O)CNC(C)(O)F,24.9,2.9
CSC(=O)CNC(C)=O.F>>CC(=O)F.CSC(=O)CN,30.0,10.0
CSC(=O)CNC(C)=O.F>>C.CSC(=O)CNC(=O)F,75.3,-0.7
CSC(=O)CNC(C)=O.F>>CC(=O)NCF.CS[C]O,83.6,58.2
CC(Cl)(Br)C1=CO1>>C/C(Br)=C(/Cl)C=O,1.1,-73.7
CCO.CSC(=O)CCF>>CCOC(=O)CCF.CS,36.8,-5.7
CCO.CSC(=O)CCF>>CCOC(O)(CCF)SC,42.3,-0.9
CCO.CSC(=O)CCF>>CSC(O)(CCO)CCF,85.2,-3.5